Calculated reactions, lowest barriers found (electronic energies, gas phase; products apart; ±2 kJ/mol)

Start: C=N/C(C)=C\PCC
- CC[PH]1=CC(C)=NC1: activation energy 53 kJ/mol   reaction energy -3 kJ/mol  (ring closure (ring of 5))
- CC/P=C/C(C)=N\C: activation energy 94 kJ/mol   reaction energy -10 kJ/mol  ([1,5] hydrogen shift)
- CC/P=C\C(C)=N/C: activation energy 104 kJ/mol   reaction energy -4 kJ/mol  ([1,5] hydrogen shift)
- CCP1CN=C(C)C1: activation energy 193 kJ/mol   reaction energy -120 kJ/mol
- C=C.C=NC(C)C=P: activation energy 236 kJ/mol   reaction energy +137 kJ/mol  (loss of ethylene)
- CCC/N=C(/C)C=P: activation energy 244 kJ/mol   reaction energy -1 kJ/mol  ([1,5] shift of a group)